Calculated start, saddle point and product (gas phase, no zero-point energy; machine-learned potential, ±0.8 kcal/mol)

CC(=O)[C@H](C)[C@@H]1ONCN1N → C[C@@H]1[C@@H]2ONCN2N[C@]1(C)O

Start (Å)
C 0.657 0.557 2.612
C -0.079 0.531 1.298
O -1.286 0.400 1.254
C 0.778 0.734 0.064
C 0.895 2.241 -0.193
C 0.279 0.050 -1.199
O -0.984 0.590 -1.662
N -1.976 -0.428 -1.502
C -1.182 -1.606 -1.782
N 0.113 -1.403 -1.114
N 0.157 -1.897 0.225
H 1.365 1.384 2.647
H -0.047 0.628 3.435
H 1.229 -0.368 2.694
H 1.770 0.331 0.282
H -0.084 2.654 -0.425
H 1.300 2.759 0.675
H 1.558 2.429 -1.038
H 0.980 0.278 -2.004
H -2.191 -0.397 -0.504
H -1.020 -1.658 -2.857
H -1.661 -2.514 -1.426
H -0.768 -1.904 0.648
H 0.486 -2.850 0.163

Saddle point (Å), 29.5 kcal/mol above the start
C 0.874 -0.095 2.367
C 0.126 0.008 1.054
O -1.207 0.294 1.189
C 0.873 0.746 -0.054
C 0.612 2.241 -0.047
C 0.451 0.055 -1.350
O -0.688 0.628 -2.011
N -1.833 -0.163 -1.669
C -1.236 -1.479 -1.664
N 0.083 -1.340 -1.006
N -0.086 -1.394 0.433
H 0.914 0.899 2.810
H 0.325 -0.739 3.053
H 1.892 -0.465 2.242
H 1.943 0.552 0.068
H -0.457 2.426 -0.092
H 1.005 2.688 0.864
H 1.089 2.724 -0.899
H 1.245 0.064 -2.094
H -2.032 0.104 -0.700
H -1.056 -1.791 -2.690
H -1.853 -2.206 -1.144
H -1.155 -1.046 0.827
H 0.457 -2.167 0.803

Product (Å), -11.3 kcal/mol from the start
C 0.776 -0.169 2.330
C 0.110 -0.114 0.971
O -1.202 0.421 1.098
C 0.853 0.720 -0.072
C 0.611 2.215 -0.029
C 0.470 0.051 -1.390
O -0.704 0.596 -2.024
N -1.804 -0.282 -1.739
C -1.126 -1.563 -1.714
N 0.167 -1.348 -1.057
N 0.038 -1.448 0.384
H 0.773 0.822 2.776
H 0.231 -0.844 2.991
H 1.806 -0.515 2.252
H 1.917 0.513 0.079
H -0.431 2.440 -0.232
H 0.872 2.618 0.949
H 1.223 2.721 -0.776
H 1.258 0.127 -2.138
H -2.057 -0.049 -0.780
H -0.938 -1.874 -2.740
H -1.701 -2.310 -1.178
H -1.696 -0.203 1.638
H 0.841 -1.982 0.688

Changing bonds at start, saddle and product (Å; atoms numbered as listed): N11–H23 1.02, 1.19, 2.48; C2–N11 2.67, 1.55, 1.46; O3–H23 2.44, 1.39, 0.96